Computed reactions and barriers (electronic energies, gas phase; reactants and products apart; from a machine-learned potential, ±0.03 eV)

reactant: BrC1C[O:3][S:4]O1.N/[CH:1]=[C:2](/N)CCl
product: N[C@H:1]1[C@@:2](N)(CCl)[O:3]C[C@H](Br)O[S:4]1
bonds: broken O3–S4; formed C1–S4, C2–O3
barrier: 0.94 eV
reaction energy: -1.61 eV

reactant: BrC1CO[S:3][O:4]1.N/[CH:1]=[C:2](/N)CCl
product: N[C@H:1]1[C@@:2](N)(CCl)[S:3]OC[C@H](Br)[O:4]1
bonds: broken S3–O4; formed C1–O4, C2–S3
barrier: 1.15 eV
reaction energy: -1.58 eV

reactant: N=CC1CC[N:1]([CH2:2][N:3]=[NH:4])[O:5]1
product: N=CC(CC[N:1]=[CH2:2])[OH:5].[N:3]#[N:4]
bonds: broken N1–O5, C2–N3, N4–H6; formed O5–H6
barrier: 1.07 eV
reaction energy: -3.52 eV

reactant: N=CC1C[CH2:1][N:2]([CH2:3]N=[NH:4])O1
product: N(=[CH2:3])[NH2:4].N=CC1C[CH:1]=[N:2]O1
bonds: broken C1–H5, N2–C3; formed N4–H5
barrier: 2.07 eV
reaction energy: +0.19 eV

reactant: N=CC1CCN([CH2:1][N:2]=[NH:3])O1
product: N=CC1CCN([CH:1])O1.[H:4][H:5].[N:2]#[N:3]
bonds: broken C1–N2, C1–H4, N3–H5; formed H4–H5
barrier: 2.42 eV
reaction energy: +0.23 eV

reactant: N=CC1CC[N:1]([CH2:2]N=N)[O:3]1
product: N=CC(CC/[N:1]=[CH:2]\N=N)[OH:3]
bonds: broken N1–O3, C2–H4; formed O3–H4
barrier: 2.58 eV
reaction energy: -1.32 eV

reactant: N=CC1CC[N:1]([CH2:2]N=N)[O:3]1
product: N=CC(CC/[N:1]=[CH:2]/N=N)[OH:3]
bonds: broken N1–O3, C2–H4; formed O3–H4
barrier: 2.63 eV
reaction energy: -1.43 eV

reactant: C[C@]12C(=O)[C@H]1[NH:3]2.C[S:1][CH:2]=O
product: C[C@]12C(=O)[C@H]1[N:3]2[CH:2]=O.C[SH:1]
bonds: broken S1–C2, N3–H4; formed S1–H4, C2–N3
barrier: 1.67 eV
reaction energy: +0.20 eV

reactant: CS[CH:1]=[O:2].C[C@@]12N[C@@H:3]1C2=[O:4]
product: CS[C@@H:1]([OH:2])[O:4]C1=[C:3]2N[C@@]12C
bonds: broken C3–H5; formed C1–O4, O2–H5
barrier: 1.77 eV
reaction energy: +1.17 eV